Computed reactions, easiest found (gas phase, no zero-point energy; reactants and products apart; ±0.7 kcal/mol)

reaction, barrier, reaction energy (kcal/mol)
BrC/N=C\Cc1ccccc1 -> Br.C=N/C=C/c1ccccc1 | 37 | 14
BrC/N=C\Cc1ccccc1 -> Br/C=N\[C@H]1C[C@]12C=CC=CC2 | 56 | 34
C/N=C/CO.C=CN(C)C -> C=NC(CO)CCN(C)C | 32 | -18
C/N=C/CO.C=CN(C)C -> C/N=C/COC(C)N(C)C | 32 | -14
C/N=C/CO.C=CN(C)C -> C/N=C/COCCN(C)C | 67 | -6